Loss of formaldehyde, calculated reaction energy (electronic energies, gas phase; products apart; closed-shell steps only; machine-learned potential, ±3 kJ/mol)

(reaction energy; kJ/mol)
C#CC(C#C)OCBr → C#CC(Br)C#C.C=O: +56
COC(C#N)NS → C=O.N=C=CNS: +170
C#CC(CC)(COCl)NC → C=O.CCC(=C=CCl)NC: -115
CC(/C=C/S)OCO → C=O.CC(O)/C=C/S: +70
CCC(CS)C(=O)COC → C=C(O)C(CC)CS.C=O: +68
CSC1=C(C(=O)CO)S1 → C=O.CSC1SC1=C=O: +79